Easiest reactions found, calculated (gas phase, electronic energies; relative to separate molecules; products apart, ions in contact; closed-shell steps only; machine-learned potential)

**C=C(C#CCN)CC(C)SN**
- C[C@@]1(C#CCN)C[C@H](SN)C1: ΔE = +4.6 ± 0.8 kcal/mol; Ea = 67.1 ± 2.1 kcal/mol
- CC(=C=C1CN1)CC(C)SN: ΔE = +21.1 ± 0.8 kcal/mol; Ea = 76.4 ± 0.9 kcal/mol

* * *

**CC(N)(O)C1=CC(O)=C[SiH2]1**
- CC(=O)C1=CC(O)=C[SiH2]1.N: ΔE = +6.8 ± 0.7 kcal/mol; Ea = 41.0 ± 0.7 kcal/mol
- C[C@](N)(O)[C@H]1C=C(O)C=[SiH]1: ΔE = +23.7 ± 0.7 kcal/mol; Ea = 41.8 ± 0.7 kcal/mol
- CC(N)(O)C1=[SiH]CC(O)=C1: ΔE = +20.9 ± 0.7 kcal/mol; Ea = 47.5 ± 0.7 kcal/mol
- CC(=N)C1=CC(O)=C[SiH2]1.O: ΔE = +9.0 ± 0.7 kcal/mol; Ea = 52.1 ± 0.7 kcal/mol
- CC(N)=O.OC1=C[SiH2]C=C1: ΔE = -0.7 ± 0.7 kcal/mol; Ea = 70.2 ± 0.7 kcal/mol
- N[C@]1(O)C[C@]12C=C(O)C[SiH2]2: ΔE = +12.3 ± 0.7 kcal/mol; Ea = 71.3 ± 0.7 kcal/mol
- C=C([SiH2]C=C=O)C(C)(N)O: ΔE = +5.9 ± 0.7 kcal/mol; Ea = 88.9 ± 0.7 kcal/mol

* * *

**C[C@]12[SiH2][C@@H]1N2O**
- CC1=NC1[SiH2]O: ΔE = -81.1 ± 0.5 kcal/mol; Ea = 21.5 ± 0.4 kcal/mol
- CC1([SiH2]O)C=N1: ΔE = -74.8 ± 0.5 kcal/mol; Ea = 22.8 ± 0.4 kcal/mol
- CC1(O)N=C[SiH2]1: ΔE = -56.4 ± 0.5 kcal/mol; Ea = 33.1 ± 0.4 kcal/mol

* * *

**C/C=C(/OC)C(O)F**
- C/C=C(\C=O)OC.F: ΔE = +11.1 ± 0.6 kcal/mol; Ea = 45.4 ± 0.6 kcal/mol
- C/C=C/OC.O=CF: ΔE = +8.8 ± 0.6 kcal/mol; Ea = 91.6 ± 0.6 kcal/mol

* * *

**CC1C=C(N)CCN1**
- C=C/C=C(/N)CCN: ΔE = +13.2 ± 0.6 kcal/mol; Ea = 71.4 ± 0.6 kcal/mol
- C=NC(C)CC(=C)N: ΔE = +16.1 ± 0.6 kcal/mol; Ea = 74.4 ± 0.6 kcal/mol
- C=C(N)CC/N=C/C: ΔE = +11.9 ± 0.6 kcal/mol; Ea = 74.4 ± 0.6 kcal/mol
- C[C@H]1C[C@]2(N)CCN12: ΔE = +29.1 ± 0.6 kcal/mol; Ea = 79.1 ± 0.6 kcal/mol

* * *

**C=C=C(C)N=C.CNOC1=CC1**
- C=C1C(C)=NC[C@H]2C[C@@]12ONC: ΔE = -94.0 ± 0.8 kcal/mol; Ea = 7.6 ± 0.8 kcal/mol
- C=C=C(C)NCN(C)OC1=CC1: ΔE = -24.1 ± 0.8 kcal/mol; Ea = 72.7 ± 0.9 kcal/mol

* * *

**CN(S)CO.OC/C=C/CS**
- CN(S)COC(CS)CCO: ΔE = -14.1 ± 0.8 kcal/mol; Ea = 57.1 ± 0.8 kcal/mol
- CN(CO)SC(CO)CCS: ΔE = -26.4 ± 0.8 kcal/mol; Ea = 58.4 ± 0.8 kcal/mol

* * *

**C=C(SC)P(C)CN**
- C/P=C(/C)SC.C=N: ΔE = +23.0 ± 0.6 kcal/mol; Ea = 41.5 ± 0.6 kcal/mol
- C/P=C(\C)SC.C=N: ΔE = +22.5 ± 0.6 kcal/mol; Ea = 43.7 ± 0.6 kcal/mol
- CSC1CNCP1C: ΔE = -8.7 ± 0.6 kcal/mol; Ea = 53.3 ± 0.6 kcal/mol
- CSC1(C)NCP1C: ΔE = +4.1 ± 0.6 kcal/mol; Ea = 72.1 ± 0.6 kcal/mol
- C=C(SC)P(=C)(C)N: ΔE = +11.0 ± 0.6 kcal/mol; Ea = 81.2 ± 0.6 kcal/mol
- C=CSC.C=PCN: ΔE = +33.9 ± 0.6 kcal/mol; Ea = 98.8 ± 0.6 kcal/mol

* * *

**C=CSC/C=C/O**
- C=CC(O)CC=S: ΔE = -0.3 ± 0.5 kcal/mol; Ea = 26.3 ± 0.6 kcal/mol
- C=C=CO.CC=S: ΔE = +34.7 ± 0.5 kcal/mol; Ea = 58.9 ± 0.5 kcal/mol
- C=CC=O.C=CS: ΔE = +12.7 ± 0.5 kcal/mol; Ea = 60.3 ± 0.5 kcal/mol
- C=CSCCC=O: ΔE = -9.6 ± 0.5 kcal/mol; Ea = 61.1 ± 0.5 kcal/mol

* * *

**CC(F)(S)C#C/C=C\O**
- CC(F)(S)C=C=CC=O: ΔE = -6.0 ± 0.6 kcal/mol; Ea = 36.6 ± 0.7 kcal/mol
- CC(=S)C#C/C=C\O.F: ΔE = +3.8 ± 0.6 kcal/mol; Ea = 46.9 ± 0.6 kcal/mol
- C=C(S)C#C/C=C\O.F: ΔE = +10.6 ± 0.6 kcal/mol; Ea = 59.4 ± 0.7 kcal/mol
- CC1(F)S/C1=C/C=C\O: ΔE = -7.5 ± 0.6 kcal/mol; Ea = 65.3 ± 0.6 kcal/mol

* * *

**C#CCO/C=C(\C)S**
- C=C=CC(C)(S)C=O: ΔE = -22.4 ± 0.6 kcal/mol; Ea = 28.3 ± 0.6 kcal/mol
- C#CCOCC(C)=S: ΔE = -2.3 ± 0.6 kcal/mol; Ea = 54.6 ± 0.6 kcal/mol
- C.C#CCOC=C=S: ΔE = +29.0 ± 0.6 kcal/mol; Ea = 78.0 ± 0.6 kcal/mol

* * *

**[O-]CCCC(Cl)c1ccc(C(F)(F)F)cc1**
- OCCC[C-](Cl)c1ccc(C(F)(F)F)cc1: ΔE = -3.6 ± 1.1 kcal/mol; Ea = 10.2 ± 1.1 kcal/mol
- OC[C@H]1C[C@H]1c1ccc(C(F)(F)F)cc1.[Cl-]: ΔE = -29.1 ± 1.1 kcal/mol; Ea = 47.0 ± 1.1 kcal/mol
- O[CH-]CCC(Cl)c1ccc(C(F)(F)F)cc1: ΔE = +41.7 ± 1.1 kcal/mol; Ea = 65.2 ± 1.1 kcal/mol
- C=C.[O-]CC(Cl)c1ccc(C(F)(F)F)cc1: ΔE = +18.8 ± 1.1 kcal/mol; Ea = 85.1 ± 1.1 kcal/mol